Addition, calculated (gas phase, no zero-point energy; relative to separate molecules; closed-shell steps only; from a machine-learned potential)

(reaction energy; kcal/mol)
Nc1ccc(C=C=O)cc1.O | Nc1ccc(CC(=O)O)cc1 | -34.5 ± 0.8
NO.O=C=Cc1ccncc1 | O=C=CC1(NO)C=CN=CC1 | 15.0 ± 0.8
C=CN(C)C.C=[N+](C)[O-] | C=CN(C)CCN(C)O | -20.1 ± 0.6
Br.C#C/C=C/N(C)C | CN(C)CC=C=CBr | -10.0 ± 0.6
NO.O=C=Cc1ccc(C(F)(F)F)cc1 | NOC(=O)/C=C1/C=CC(C(F)(F)F)=CC1 | -11.0 ± 1.1
CC1CNB1N.S=C/N=C\Br | C[C@H]1CNB1[NH2+][C@@H](Br)/N=C\[S-] | -1.1 ± 0.8
CC(=O)C/C=C/N(C)C.P | CC(=O)CC(P)CN(C)C | -19.1 ± 0.7
CC#C/C=C/N(C)C.S | CC#CCC(S)N(C)C | -13.5 ± 0.6
CN.CN(C)/C=C/CC#N | CNC(=N)C/C=C/N(C)C | -14.8 ± 0.7
CN(C)/C=C/c1ccc(C(F)(F)F)cc1.S | CN(C)C(S)/C=C1/C=CC(C(F)(F)F)=CC1 | 15.2 ± 1.1
C#CCC=C=O.NN | N[NH2+]/C=[C-]/CC=C=O | 25.8 ± 0.6
O=C=Cc1ccc(C(F)(F)F)cc1.P | O=C(P)Cc1ccc(C(F)(F)F)cc1 | -23.7 ± 1.0
BO.N#CCC=C=O | BOC(=N)CC=C=O | -4.0 ± 0.6
C#CCC=C=O.C=[N+](C)[O-] | C#CC/C=C(/[O-])C[N+](C)=O | 7.1 ± 2.1
CN(C)/C=C/CC(=O)O.N | CN(C)/C=C/CC(N)(O)O | 1.1 ± 0.7
Br.O=C=Cc1ccccc1 | O=C=CC1=CC=CC(Br)C1 | 9.7 ± 0.8
C=CN(C)C.CN(C)C=C=O | CN(C)C#COCCN(C)C | 17.5 ± 0.8
N#CC=C=O.Oc1ccccc1 | N=C=CC(=O)c1ccccc1O | -17.0 ± 0.8
C=CO.O=C=CC1CO1 | C[C@H](O)OC#C[C@@H]1CO1 | 8.1 ± 0.4
C=C=O.c1ccncc1 | O=C=CC1C=CCC=N1 | 11.4 ± 0.6
CN(C)/C=C/N.c1ccoc1 | CN(C)[C@H](C=N)[C@@H]1CC=CO1 | -7.2 ± 0.8
CN(C)/C=C/F.O=CO | CN(C)/C(=C/F)C(O)O | 1.2 ± 0.6
BO.C#CCC=C=O | C#CC/C=C\OBO | -56.4 ± 0.6
C=P.CN(C)/C=C/CC(=O)O | C=PC(CC(=O)O)CN(C)C | -22.7 ± 0.8
CC(=O)OC=C=O.Cl | CC(O)(Cl)OC=C=O | 5.9 ± 0.6